Loss of acetic acid, calculated (electronic energies, gas phase; products apart; closed-shell steps only)

(reaction energy, barrier; kcal/mol)
N/C(O)=C/C(=O)CC(=O)O>>CC(=O)O.NC(=O)C=C=O  +18.7 ± 0.7  56.0 ± 0.7
CCC(=O)/C=C(/O)OC(C)=O>>CC(=O)O.CCC(=O)C=C=O  +6.1 ± 0.4  46.5 ± 0.4
CC/C=C/C(C)(O)OF>>CC(=O)O.CC/C=C/F  -76.3 ± 0.7  41.0 ± 2.2
CCC(N)(SC)C(C)(O)O>>CC(=O)O.CCC(N)SC  +1.5 ± 0.7  77.0 ± 0.7